Computed reactions, easiest found (gas phase, electronic energies; products apart; from a machine-learned potential, ±2 kJ/mol)

reaction, reaction energy, barrier (kJ/mol)
C[Si](C)(C)C(O)CBr>>Br.C[Si](C)(C)CC=O,+21,174
C[Si](C)(C)C(O)CBr>>Br.CC(=O)[Si](C)(C)C,+42,204
C[Si](C)(C)C(O)CBr>>CC(CBr)[Si](C)(C)O,-146,291
C[Si](C)(C)C(O)CBr>>C[Si](C)(C)/C=C\Br.O,+48,293
C[Si](C)(C)C(O)CBr>>C[Si](C)(C)C(=O)CBr.[H][H],+114,392
C[Si](C)(C)C(O)CBr>>CBr.C[Si](C)(C)C=O,+91,403